Computed barriers and reaction energies (gas phase, no zero-point energy; relative to separate molecules; products apart, ions in contact; from a machine-learned potential, ±0.6 kcal/mol)

reactant: C=C1[C@H](C)C=[N:1][C@@:2]1(C)[OH:3]
product: C=C(C(C)C=[NH:1])[C:2](C)=[O:3]
bonds: broken N1–C2, O3–H4; formed N1–H4
barrier: 50 kcal/mol
reaction energy: 4 kcal/mol

reactant: C[C@@H]1C=N[C@@](C)([OH:3])[C:2]1=[CH2:1]
product: C[C@@H]1C=N[C@]2(C)[C@@:2]1([CH3:1])[O:3]2
bonds: broken O3–H4; formed C1–H4, C2–O3
barrier: 68 kcal/mol
reaction energy: 7 kcal/mol

reactant: C=C1[C@H](C)C=N[C@@:1]1([CH3:2])[OH:3]
product: C=C1C(C)C=N[C:1]1=[CH2:2].[OH2:3]
bonds: broken C1–O3, C2–H4; formed O3–H4
barrier: 69 kcal/mol
reaction energy: 13 kcal/mol

reactant: C=C1[C@H](C)[CH:1]=[N:2][C@@]1(C)O
product: C=C1[C@H](C)[C:1][NH:2][C@@]1(C)O
bonds: broken C1–H3; formed N2–H3
barrier: 81 kcal/mol
reaction energy: 32 kcal/mol

reactant: [O-][N+](C=[CH2:1])=[O:2].[OH2:3]
product: [O-]/[N+](=C/[CH2:1][OH:3])[OH:2]
bonds: broken O3–H4; formed C1–O3, O2–H4
barrier: 29 kcal/mol
reaction energy: 1 kcal/mol

reactant: O=[N+]([O-])[CH:2]=[CH2:1].[OH2:3]
product: O=[N+]([O-])[CH2:2][CH2:1][OH:3]
bonds: broken O3–H4; formed C1–O3, C2–H4
barrier: 45 kcal/mol
reaction energy: -15 kcal/mol

reactant: C=C[N+:1](=O)[O-:2].[OH2:3]
product: C=C[N+:1]([O-])([OH:2])[OH:3]
bonds: broken O3–H4; formed N1–O3, O2–H4
barrier: 53 kcal/mol
reaction energy: 38 kcal/mol

reactant: C=[CH:1][N+:2]([O-])=[O:3].[OH2:4]
product: C=[CH:1][OH:4].O=[N:2][OH:3]
bonds: broken C1–N2, O4–H5; formed C1–O4, O3–H5
barrier: 55 kcal/mol
reaction energy: 1 kcal/mol

reactant: BrC#CC[NH2:1].CN1C[S:2][C:3]1=O
product: CN(C[SH:2])[C:3](=O)[NH:1]CC#CBr
bonds: broken N1–H4, S2–C3; formed N1–C3, H4–S2
barrier: 25 kcal/mol
reaction energy: -21 kcal/mol

reactant: C[N:3]1CSC1=O.NCC#[C:1][Br:2]
product: C[N+:3]1([C:1]#CCN)CSC1=O.[Br-:2]
bonds: broken C1–Br2; formed C1–N3
barrier: 42 kcal/mol
reaction energy: 27 kcal/mol

reactant: CN1CS[C:3]1=[O:4].N[CH2:1]C#[C:2]Br
product: CN1CS[C:3]1([C:2](Br)=C=[CH:1]N)[OH:4]
bonds: broken C1–H5; formed C2–C3, H5–O4
barrier: 47 kcal/mol
reaction energy: -2 kcal/mol